Easiest reactions found, calculated (gas phase, electronic energies; ±0.02 eV)

reaction, barrier, reaction energy (eV)
O=[S+]/C=C1C=C\1[O-] >> O=C1C2=CSOC12  1.45  1.00